Addition, calculated (gas phase, electronic energies; relative to separate molecules; closed-shell steps only; machine-learned potential)

(barrier, reaction energy; kcal/mol)
C=C1CC1=C=O.FC1=C(Cl)NC1 → C[C@@]1([C@]2(F)CN=C2Cl)CC1=C=O: 19.6 ± 0.8, -51.6 ± 0.8
C=C(Br)C#CS.CSCC(=O)O → C=C(Br)C(=C=S)C(O)(O)CSC: 21.1 ± 0.8, -15.3 ± 0.8
CC(=S)P1CC1.C[C@H](Br)[C@@H](C)S → C[C@H](Br)[C@@H](C)S[C@](C)(S)P1CC1: 24.9 ± 0.8, -15.9 ± 0.8
C#C/C(O)=C\F.C#COC=C=C → C#CO[C@@H](C=C)[C@H](F)C(=O)C#C: 25.5 ± 0.8, -47.8 ± 0.8
C=C/N=C/CO.O=NC(=O)CS → C=CN(/C=C/O)C(O)(CS)N=O: 26.1 ± 2.2, -10.5 ± 2.2
C=C1OC(Cl)S1.CC1=NCC=N1 → Cc1nccn1[C@@]1(C)O[C@@H](Cl)S1: 28.4 ± 0.9, -35.2 ± 0.8
NC1C=C1O.OC/C=C/CS → N[C@@H]1[C@H](O)[C@H]1[C@@H](/C=C\S)CO: 29.1 ± 0.8, -45.6 ± 0.8
C/C=N/N=S.NC(=O)N=O → C/C=N/N(S)OC(=N)N=O: 33.0 ± 2.1, 27.8 ± 2.1
C=C(C)/C=C\Cl.CNC1=CCN1 → C/N=C1/NCC1C(C)(C)/C=C\Cl: 33.5 ± 0.8, -35.4 ± 0.8
C1=CPOC1.CC(=N)P → C[C@@](N)(P)[C@@H]1C=COP1: 34.0 ± 0.6, -21.4 ± 0.6
C=C(O)/C=N/C.ClC1=CCSS1 → C/N=C/C(=O)CC1(Cl)CCSS1: 35.6 ± 0.9, -29.1 ± 0.8
N=C1CC1(N)F.S=CC1=NS1 → N=C1CC1(F)NSCC1=NS1: 35.7 ± 0.8, -16.2 ± 0.8
CC(=O)CF.Oc1cnsc1 → CC(O)(CF)Oc1cnsc1: 36.2 ± 0.8, -9.6 ± 0.8
C#C/C(O)=C\F.C#COC=C=C → C#CO[C@@H](C#C)[C@@](O)(C#C)CF: 37.4 ± 0.8, -24.2 ± 0.8
C1=CPOC1.CC(=N)P → C=C(P)NC1CCOP1: 41.4 ± 0.7, -14.4 ± 0.6
C=C1CC1(C)C.CCSC(C)S → CCS[C@@H](C)S[C@]1(C)CC1(C)C: 43.1 ± 0.9, -32.4 ± 0.8
CC(=S)P1CC1.C[C@H](Br)[C@@H](C)S → C[C@H](Br)[C@@H](C)SS[C@H](C)P1CC1: 44.3 ± 2.2, -25.9 ± 0.8
CCCN=C=O.O=C(CS)CCl → CCC/N=C(/O)O/C(=C/S)CCl: 45.1 ± 0.8, 14.4 ± 0.8
CCCN=C=O.O=C(CS)CCl → CC/C=N\C(=O)C(O)(CS)CCl: 46.7 ± 0.8, -3.3 ± 0.8
N#COC(N)F.OCCPS → N=C(OCCPS)OC(N)F: 47.8 ± 0.8, -29.1 ± 0.8
C=NC/C=C/C.CCONON → C=NCCC(C)N(ON)OCC: 52.5 ± 0.9, -23.0 ± 0.8
C#CC(=O)NS.C/N=C(\C)NS → C/N=C(\CC=C=C(O)NS)NS: 61.5 ± 0.8, -3.2 ± 0.8
C/C(S)=N/C#N.FCNC[SiH3] → CC(S)(N=C=N)[SiH2]CNCF: 63.2 ± 0.8, -12.3 ± 0.8
C=CC(C)(S)Cl.CC(C)=CC=O → C=CC(S)(Cl)CC(C)(C)CC=O: 81.2 ± 0.8, -13.6 ± 0.8
C=NC(C)(C)N.OC1(CS)OP1 → CN(SCC1(O)OP1)C(C)(C)N: 82.7 ± 0.8, -7.4 ± 0.8